Easiest reactions found, calculated (electronic energies, gas phase; relative to separate molecules; ±0.03 eV)

C=P.CC(=C=O)Oc1ccccc1

| product | barrier (eV) | reaction energy (eV) | kind |
|---|---|---|---|
| C=C(Oc1ccccc1)C(=O)PC | 0.76 | -1.84 | addition |
| C=PC(C)(C=O)Oc1ccccc1 | 0.79 | -1.46 | addition |
| C=PC(=O)C(C)Oc1ccccc1 | 1.22 | -1.67 | addition |

C=P.COC(=O)CC=C=O

| product | barrier (eV) | reaction energy (eV) | kind |
|---|---|---|---|
| COC(=O)/C=C/C(=O)PC | 0.91 | -1.43 | addition |
| COC(=O)CC#COPC | 1.34 | -0.26 | addition |
| C=PC(C=O)CC(=O)OC | 1.49 | -1.26 | addition |
| CO/C(=C/C=C=O)OCP | 1.82 | +0.48 | addition |
| COC(=O)CC(=C=O)PC | 1.83 | -1.48 | addition |
| COC(=O)CC#COCP | 1.83 | +0.71 | addition |

C=P.O=C=CCCl

| product | barrier (eV) | reaction energy (eV) | kind |
|---|---|---|---|
| O=C1CPC1CCl | 0.57 | -1.66 | [2+2] cycloaddition |
| O=C(/C=C/Cl)CP | 1.18 | -1.38 | addition |
| C=CC(=O)CPCl | 1.28 | -2.11 |  |
| C=CC(=O)PCCl | 1.45 | -1.24 |  |
| PCOC#CCCl | 1.80 | +0.75 | addition |

C=P.CC(=C=O)c1ccco1

| product | barrier (eV) | reaction energy (eV) | kind |
|---|---|---|---|
| CC(=C=O)[C@]12C=C[C@H](CP1)O2 | 0.44 | -0.78 | [4+2] cycloaddition |
| C=PC(C)(C=O)c1ccco1 | 1.08 | -1.08 | addition |

C=P.CC(=C=O)c1cccs1

| product | barrier (eV) | reaction energy (eV) | kind |
|---|---|---|---|
| CC1=C2SC=CC2CPC1=O | 0.46 | -1.67 | [4+2] cycloaddition |
| CC1(c2cccs2)PCC1=O | 0.62 | -1.68 | [2+2] cycloaddition |
| CC(=C=O)[C@]12C=C[C@H](CP1)S2 | 0.69 | -0.67 | [4+2] cycloaddition |
| C=PC1C=CS/C1=C(\C)C=O | 1.20 | -0.67 | addition |

C=P.O=C=CCCCl

| product | barrier (eV) | reaction energy (eV) | kind |
|---|---|---|---|
| O=C(/C=C/CCl)CP | 1.12 | -1.36 | addition |
| C=PC(C=O)CCCl | 1.13 | -1.18 | addition |
| CPOC#CCCCl | 1.32 | -0.23 | addition |
| C=PC(=O)CCCCl | 1.65 | -1.27 | addition |

C=P.CC(=C=O)C(F)(F)F

| product | barrier (eV) | reaction energy (eV) | kind |
|---|---|---|---|
| C=C(C(=O)PC)C(F)(F)F | 1.08 | -1.25 | addition |
| C=PC(C)(C=O)C(F)(F)F | 1.22 | -1.18 | addition |
| C=PC(=O)C(C)C(F)(F)F | 1.47 | -1.22 | addition |

C=P.CC(N)=C=O

| product | barrier (eV) | reaction energy (eV) | kind |
|---|---|---|---|
| CC1=C([O-])CP[NH2+]1 | 0.44 | -0.87 | [3+2] cycloaddition |
| CPC(=O)C(C)=N | 0.45 | -1.89 | addition |